Loss of methanol, calculated (gas phase, electronic energies; products apart, ions in contact; closed-shell steps only; machine-learned potential, ±0.02 eV)

(barrier, reaction energy; eV)
CO[C@@](N)(O)[C@@H](N)Cl | CO.NC(=O)C(N)Cl | 1.77 | 0.26
CNC(=N)C(O)(CN)OC | CNC(=N)C(=O)CN.CO | 2.10 | 0.66
CO[C@@](N)(O)[C@@H](N)Cl | CO.N=C(O)C(N)Cl | 2.37 | 0.68
COC(C)(N)C#CON | C=C(N)C#CON.CO | 2.50 | 0.70
CCC(CC#N)(OC)OC | CC/C(=C/C#N)OC.CO | 2.58 | 0.77
CON(CBr)C(C)O | CC(O)/N=C\Br.CO | 2.59 | -0.74
COC/C(N)=C(/N)CO | C=C([NH-])C(=[NH2+])CO.CO | 2.85 | 1.76
COC(Cl)/C=C(\C)F | C=C(F)/C=C/Cl.CO | 2.89 | 0.84
COC(C)(C)[C@@H](O)[C@H](C)O | C=C(C)[C@@H](O)[C@H](C)O.CO | 3.01 | 0.78
C[BH2-][SH+]CCO | C=[S+][BH2-]C.CO | 3.42 | 1.25
COCO/C(OC)=[O+]\C | CO.COC1=[O+]COC1 | 3.79 | 0.43
B[C@@H](OC)[C@H](C)OC | B/C(=C/C)OC.CO | 4.14 | 0.19